Calculated reactions and barriers (gas phase, no zero-point energy; reactants and products apart; from a machine-learned potential)

C/[C:1](=N\[OH:2])NN.O[C:3]1=[C:4](S)C1 → C[C@@:1](N=[O:2])(NN)[C@:4]1(S)C[C@H:3]1O (addition): broken O2–H5; formed C1–C4, H5–C3; ΔE = -22 ± 1 kcal/mol, barrier 25 ± 1 kcal/mol

C/[C:1](=N\[OH:2])NN.O[C:3]1=[C:4](S)C1 → C[C@:1](N=[O:2])(NN)[C@:4]1(S)C[C@H:3]1O (addition): broken O2–H5; formed C1–C4, H5–C3; ΔE = -22 ± 1 kcal/mol, barrier 28 ± 1 kcal/mol

* * *

O=[C:1]1[O:2][CH:3]2CCN=[C:4]12 → C1C[CH:3]=[C:4]=N1.O=[C:1]=[O:2] (retro-[2+2] cycloaddition): broken C1–C4, O2–C3; ΔE = 31 ± 2 kcal/mol, barrier 41 ± 2 kcal/mol

O=[C:1]1[O:2][CH:3]2CCN=[C:4]12 → O=[C:1]=[C:4]=NCC[CH:3]=[O:2] (rearrangement): broken C1–O2, C3–C4; ΔE = 29 ± 1 kcal/mol, barrier 46 ± 1 kcal/mol

O=C1C2=NC[CH2:3][CH:2]2[O:1]1 → O=C(C1=NC[CH:3]=[CH:2]1)[OH:1] (rearrangement): broken O1–C2, C3–H4; formed O1–H4; ΔE = -35 ± 1 kcal/mol, barrier 54 ± 1 kcal/mol

O=C1C2=N[CH2:3]C[CH:2]2[O:1]1 → O=C(C1=[CH:2]C[CH:3]=N1)[OH:1] (rearrangement): broken O1–C2, C3–H4; formed O1–H4; ΔE = -36 ± 1 kcal/mol, barrier 69 ± 1 kcal/mol

* * *

C1=NN=[C:3]([OH:2])C1.C[SiH]1C[NH:1]C1 → C[SiH]1C[N:1]([C:3]2=NN=CC2)C1.[OH2:2] (exchange): broken N1–H4, O2–C3; formed N1–C3, H4–O2; ΔE = -12 ± 1 kcal/mol, barrier 37 ± 1 kcal/mol

C[SiH]1C[NH:1]C1.O[C:2]1=NN=[CH:3]C1 → C[SiH]1C[N:1]([C@H:3]2C[C@H:2](O)N=N2)C1 (addition): broken N1–H4; formed N1–C3, H4–C2; ΔE = -10 ± 1 kcal/mol, barrier 39 ± 1 kcal/mol

C1NC[SiH]1[CH3:1].O[C:2]1=NN=[CH:3]C1 → O[C@H:2]1C[C@H:3]([CH2:1][SiH]2CNC2)N=N1 (addition): broken C1–H4; formed C1–C3, H4–C2; ΔE = -7 ± 1 kcal/mol, barrier 65 ± 1 kcal/mol